Calculated reaction energies (gas phase, no zero-point energy; reactants and products apart; closed-shell steps only; from a machine-learned potential)

CC[B:1]1O[C@H](C)[C@@H:2]([OH:3])[O:4]1>>CC[B:1](OC(C)[CH:2]=[O:4])[OH:3]
broken B1–O4, C2–O3; formed B1–O3
ΔE = 6.9 ± 0.6 kcal/mol

CC[B:1]1O[C@H](C)[C@@H:2](O)[O:3]1>>CC[BH:1]OC(C)[C:2](O)=[O:3]
broken B1–O3, C2–H4; formed B1–H4
ΔE = 33.0 ± 0.6 kcal/mol

CCB1O[C@H](O)[C@@H:2]([CH3:3])[O:1]1>>CCB(OC(O)[CH:2]=[CH2:3])[OH:1]
broken O1–C2, C3–H4; formed O1–H4
ΔE = 12.7 ± 0.6 kcal/mol

CCB1O[C@H:1](C)[C@@H:2]([OH:3])O1>>CCB1O[C:1](C)=[CH:2]O1.[OH2:3]
broken C1–H4, C2–O3; formed O3–H4
ΔE = 14.9 ± 0.6 kcal/mol

CCB1O[C@H:1](C)[C@@H:2]([OH:3])O1>>CCB(O[CH2:1]C)O[CH:2]=[O:3]
broken C1–C2, O3–H4; formed C1–H4
ΔE = 6.3 ± 0.6 kcal/mol


SC(/N=N\C1=[CH:2]CC1)=[CH:1]/Cl>>SC1=NN=C2CC[C@H:2]2[C@@H:1]1Cl
formed C1–C2
ΔE = -36.5 ± 0.7 kcal/mol

SC(/N=N\[C:2]1=CC[CH2:3]1)=[CH:1]/Cl>>S/C1=N/N=[C:2]=CC[CH2:3][CH:1]1Cl
broken C2–C3; formed C1–C3
ΔE = -22.3 ± 0.7 kcal/mol


C=[C:1]([OH:2])[C:3](C)(C)C(OC)=[CH2:4]>>C=[C:1]=[O:2].COC(=[C:3](C)C)[CH3:4]
broken C1–C3, O2–H5; formed C4–H5
ΔE = 18.8 ± 0.4 kcal/mol

C=C(OC)C(C)(C)C(=[CH2:1])[OH:2]>>C=C(OC)C(C)(C)C([CH3:1])=[O:2]
broken O2–H3; formed C1–H3
ΔE = -12.6 ± 0.4 kcal/mol

C=C(OC)C(C)(C)[C:2](=[CH2:1])[OH:3]>>C=C(OC)C(C)(C)[C:2]#[CH:1].[OH2:3]
broken C1–H4, C2–O3; formed O3–H4
ΔE = 29.7 ± 0.4 kcal/mol

CO[C:2](C(C)(C)C(O)=[CH2:1])=[CH2:3]>>CO[CH:2]1C(C)(C)C(O)=[CH:1][CH2:3]1
broken C1–H4; formed C1–C3, C2–H4
ΔE = -13.5 ± 0.4 kcal/mol


C=CC(O)[PH:3]S.C[C@@]12CC[C@@H:1]1[O:2]2>>C=CC(O)[P:3](S)[O:2]C1(C)CC[CH2:1]1
broken C1–O2, P3–H4; formed C1–H4, O2–P3
ΔE = -52.3 ± 0.9 kcal/mol


C=C=C[C:2](O)=[S:3].CC(CNN)[SH:1]>>C=C=C[C@@:2](O)([S:1][C@H](C)CNN)[SH:3]
broken S1–H4; formed S1–C2, H4–S3
ΔE = -2.9 ± 0.8 kcal/mol

C=C=C[C:2](O)=[S:3].CC(CNN)[SH:1]>>C=C=C[C@H:2](O)[S:3][S:1][C@H](C)CNN
broken S1–H4; formed S1–S3, H4–C2
ΔE = -13.5 ± 0.8 kcal/mol


CC(C)CC[O:1][CH2:2][NH2:3]>>CC(C)CC[OH:1].[CH2:2]=[NH:3]
broken O1–C2, N3–H4; formed O1–H4
ΔE = 19.1 ± 0.6 kcal/mol

CC(C)C[CH2:1][O:2][CH2:3]N>>CC(C)C[CH:1]=[O:2].N[CH3:3]
broken C1–H4, O2–C3; formed C3–H4
ΔE = 9.2 ± 0.6 kcal/mol

CC(C)C[CH2:1][O:2][CH2:3][NH2:4]>>CC(C)C[CH2:1][NH2:4].[O:2]=[CH2:3]
broken C1–O2, C3–N4; formed C1–N4
ΔE = 16.4 ± 0.6 kcal/mol

CC(C)[CH2:1][CH2:2][O:3]CN>>CC(C)[CH:1]=[CH2:2].NC[OH:3]
broken C1–H4, C2–O3; formed O3–H4
ΔE = 15.6 ± 0.6 kcal/mol

CC(C)C[CH2:1][O:2][CH2:3]N>>CC(C)C[CH3:1].N[CH:3]=[O:2]
broken C1–O2, C3–H4; formed C1–H4
ΔE = -11.5 ± 0.6 kcal/mol


C[CH:4](Br)N=[CH2:3].NN1O[CH:2]=[CH:1]1>>C/[C:4](Br)=N/[CH2:3][CH:2]1ON(N)[CH2:1]1
broken C4–H5; formed C1–H5, C2–C3
ΔE = -35.5 ± 0.7 kcal/mol


C[C@@H]1C(=[CH2:1])[C@@:2]12N[C@@H:3]2[OH:4]>>CC1C([CH3:1])=[C:2]1N[CH:3]=[O:4]
broken C2–C3, O4–H5; formed C1–H5
ΔE = -31.0 ± 0.6 kcal/mol

C=C1[C@@H](C)[C@]12[NH:1][C@@H:2]2[OH:3]>>C=C1[C@@H](C)[C@@]1([NH2:1])[CH:2]=[O:3]
broken N1–C2, O3–H4; formed N1–H4
ΔE = -28.5 ± 0.6 kcal/mol

C=C1[C@@H](C)[C@:1]12N[C@@H:2]2[OH:3]>>C=C1[C@@H](C)[C@@H:1]1N[CH:2]=[O:3]
broken C1–C2, O3–H4; formed C1–H4
ΔE = -38.5 ± 0.6 kcal/mol

C=C1[C@@H](C)[C@]12[NH:1][C@@H:2]2[OH:3]>>C=C1[C@@H](C)[C@]12[N:1]=[CH:2]2.[OH2:3]
broken N1–H4, C2–O3; formed O3–H4
ΔE = 24.1 ± 0.6 kcal/mol

C=C1[C@@H:1](C)[C@@:2]12[C@@H](O)[NH:3]2>>C=C1[C:1](C)=[C:2]1C(O)[NH2:3]
broken C1–H4, C2–N3; formed N3–H4
ΔE = -8.7 ± 0.6 kcal/mol